Computed activation energies (electronic energies, gas phase; ±2 kJ/mol)

reactant: C/[CH:1]=C(S)\N=[CH:2]\N
product: C[C@@H:1]1C(S)=N[C@@H:2]1N
bonds: formed C1–C2
barrier: 151 kJ/mol

reactant: C/[CH:1]=C(\N=C\N)[SH:2]
product: C[CH2:1]C(/N=C/N)=[S:2]
bonds: broken S2–H3; formed C1–H3
barrier: 190 kJ/mol

reactant: N/[CH:2]=N/C(S)=C\[CH3:1]
product: N[CH2:2]/N=C(/S)C=[CH2:1]
bonds: broken C1–H3; formed C2–H3
barrier: 190 kJ/mol

reactant: C/C=C(S)\[N:1]=C\[NH2:2]
product: C/C=C(/S)[NH:1]C=[NH:2]
bonds: broken N2–H3; formed N1–H3
barrier: 196 kJ/mol

reactant: C=C[C:1]1(C#[O+])[C:2]2(C)[BH-:3]1[CH:4]2Br
product: C=C[C:1](=C=O)[BH:3]/[C:2](C)=[CH:4]\Br
bonds: broken C1–C2, B3–C4
barrier: 101 kJ/mol

reactant: CC12C(Br)[BH-:4]1[C:2]2(C=[CH2:1])[C:3]#[O+]
product: C[C@]1([C:2]2=C[CH2:1][C:3]2=O)[C@H](Br)[BH:4]1
bonds: broken C2–B4; formed C1–C3
barrier: 148 kJ/mol